Addition, calculated reaction energy and barrier (gas phase, no zero-point energy; relative to separate molecules; closed-shell steps only; machine-learned potential, ±0.7 kcal/mol)

reaction energy, barrier in kcal/mol
- C=[O+][O-].NCBr → OOCNCBr: -50, -2
- CC1CC=NC1.CN1CC=NC1 → C[C@H]1CCN([C@@H]2CN(C)C=N2)C1: -23, 27
- C/C=C/C=O.C1=CCC=C1 → C/C=C/C(O)C1C=CC=C1: -10, 28
- C/C=C/N=O.C=C(F)CC=O → C=C(F)CC(=O)O/N=C\CC: -46, 30
- F.O=C/C=C\OC(F)(F)F → OC(F)/C=C\OC(F)(F)F: -8, 35
- C=CC(=C)OC.O=C/C=C/CCl → C=C(OC)C(=C)C(/C=C\O)CCl: -15, 43
- C=COC.O=C/C=C/C(F)F → CO[C@H](C)[C@@H](C=C=O)C(F)F: -23, 47
- N#CC/C=C\C=O.NN → N#CCC(/C=C/O)NN: -15, 49
- BrC1CC=CS1.N=C=C(N)O → N=C=C(N)O[C@H]1CS[C@H](Br)C1: -15, 50
- C=CC=C.NC[SiH3] → C=CC(C)[SiH2]CN: -28, 56